Calculated start, saddle point and product (gas phase, electronic energies; ±4 kJ/mol)

O=C1CC(=O)N(c2cccs2)C(=O)N1 → O=C1CC(O)=NC(=O)N1c1cccs1 ([1,3] hydrogen shift)

Start (Å)
O -0.360 -2.167 0.391
C -0.920 -1.164 0.034
C -2.363 -1.177 -0.397
C -3.012 0.134 -0.733
O -4.179 0.233 -1.024
N -2.185 1.234 -0.696
C -0.842 1.287 -0.362
O -0.235 2.324 -0.369
N -0.251 0.066 -0.013
C 1.117 0.093 0.365
C 2.191 -0.123 -0.444
C 3.413 -0.056 0.276
C 3.223 0.206 1.604
S 1.569 0.373 1.996
H -2.944 -1.658 0.387
H -2.441 -1.824 -1.272
H -2.596 2.125 -0.927
H 2.105 -0.321 -1.500
H 4.385 -0.195 -0.169
H 3.970 0.312 2.371

Saddle point (Å), 198 kJ/mol above the start
O -0.352 -2.168 0.374
C -0.897 -1.150 0.035
C -2.353 -1.156 -0.386
C -2.861 0.187 -0.720
O -4.035 0.512 -1.075
N -2.132 1.281 -0.697
C -0.795 1.333 -0.346
O -0.146 2.340 -0.327
N -0.224 0.076 0.002
C 1.143 0.079 0.379
C 2.215 -0.124 -0.436
C 3.440 -0.062 0.279
C 3.257 0.185 1.610
S 1.603 0.344 2.012
H -2.944 -1.595 0.417
H -2.458 -1.816 -1.247
H -3.355 1.653 -1.069
H 2.124 -0.308 -1.494
H 4.411 -0.192 -0.172
H 4.007 0.284 2.376

Product (Å), +57 kJ/mol from the start
O -0.382 -2.147 0.380
C -0.878 -1.103 0.038
C -2.314 -1.019 -0.404
C -2.764 0.361 -0.716
O -4.050 0.428 -1.052
N -2.066 1.425 -0.693
C -0.711 1.356 -0.344
O -0.015 2.331 -0.339
N -0.167 0.091 0.014
C 1.198 0.057 0.397
C 2.269 -0.174 -0.411
C 3.492 -0.140 0.312
C 3.307 0.114 1.641
S 1.656 0.316 2.031
H -2.943 -1.448 0.375
H -2.442 -1.653 -1.283
H -4.241 1.359 -1.235
H 2.180 -0.356 -1.469
H 4.462 -0.295 -0.134
H 4.055 0.197 2.410

Changing bonds at start, saddle and product (Å; atoms numbered as listed): N6–H17 1.01, 1.33, 2.24; O5–H17 2.47, 1.33, 0.97


CC1(C)[C@H](F)[C@@H]1C#CO → CC1(C)[C@H](F)[C@@H]1C=C=O

Start (Å)
C 0.397 1.545 -0.137
C -0.309 0.353 -0.723
C -0.305 0.272 -2.227
C -1.506 -0.178 -0.022
F -1.910 0.430 1.129
C -0.230 -0.982 0.029
C 0.486 -1.080 1.270
C 1.064 -1.147 2.322
O 1.766 -1.212 3.433
H -0.057 2.466 -0.505
H 0.347 1.545 0.948
H 1.447 1.539 -0.431
H -0.753 1.167 -2.660
H -0.868 -0.593 -2.581
H 0.715 0.186 -2.603
H -2.348 -0.557 -0.584
H -0.216 -1.869 -0.591
H 1.171 -1.379 4.169

Saddle point (Å), 248 kJ/mol above the start
C 1.086 0.165 -1.123
C -0.030 0.747 -0.299
C -0.759 1.911 -0.919
C 0.099 0.740 1.173
F 1.209 0.195 1.735
C -0.900 -0.216 0.538
C -0.610 -1.611 0.547
C -0.163 -2.744 0.790
O 0.252 -3.972 0.932
H 0.696 -0.202 -2.074
H 1.830 0.934 -1.333
H 1.578 -0.658 -0.612
H -0.065 2.723 -1.131
H -1.230 1.609 -1.855
H -1.537 2.292 -0.258
H -0.286 1.558 1.765
H -1.939 0.065 0.646
H 0.182 -2.958 1.898

Product (Å), -120 kJ/mol from the start
C 1.227 -0.112 -0.840
C 0.055 0.584 -0.200
C -0.640 1.595 -1.077
C 0.121 0.889 1.255
F 1.216 0.470 1.954
C -0.835 -0.172 0.785
C -0.576 -1.586 1.163
C -0.389 -2.523 0.260
O -0.211 -3.343 -0.545
H 0.903 -0.697 -1.701
H 1.946 0.629 -1.191
H 1.738 -0.771 -0.143
H 0.067 2.344 -1.437
H -1.089 1.107 -1.942
H -1.432 2.112 -0.534
H -0.256 1.826 1.640
H -1.877 0.127 0.778
H -0.558 -1.901 2.196

Bond lengths, start to saddle to product (Å; atoms in order): O9–H18 0.96, 1.40, 3.12; C7–H18 2.99, 2.07, 1.08


CC(=O)ON1C(=O)CC(=O)NC1=O → CC(=O)ON1C(=O)CC(O)=NC1=O ([1,3] hydrogen shift)

Start (Å)
O -1.369 0.944 -1.486
C -0.636 0.024 -1.242
C -0.762 -1.333 -1.883
C 0.044 -2.464 -1.301
O -0.066 -3.603 -1.678
N 0.932 -2.124 -0.300
C 1.142 -0.879 0.262
O 1.876 -0.693 1.190
N 0.445 0.159 -0.371
O 0.570 1.380 0.244
C -0.284 1.493 1.340
C -0.097 2.836 1.958
O -1.010 0.610 1.672
H -0.483 -1.231 -2.932
H -1.812 -1.616 -1.866
H 1.457 -2.875 0.122
H -0.799 2.949 2.776
H -0.255 3.609 1.209
H 0.924 2.921 2.323

Saddle point (Å), 196 kJ/mol above the start
O -1.349 0.954 -1.489
C -0.615 0.041 -1.223
C -0.749 -1.327 -1.860
C 0.110 -2.344 -1.217
O 0.160 -3.585 -1.469
N 0.974 -2.097 -0.253
C 1.180 -0.854 0.315
O 1.895 -0.623 1.244
N 0.458 0.177 -0.346
O 0.564 1.410 0.254
C -0.292 1.527 1.345
C -0.104 2.871 1.962
O -1.025 0.649 1.677
H -0.485 -1.243 -2.915
H -1.793 -1.629 -1.816
H 1.041 -3.403 -0.490
H -0.806 2.987 2.778
H -0.260 3.642 1.211
H 0.917 2.955 2.328

Product (Å), +54 kJ/mol from the start
O -1.339 0.908 -1.478
C -0.588 0.024 -1.163
C -0.684 -1.378 -1.701
C 0.271 -2.329 -1.070
O 0.184 -3.555 -1.578
N 1.112 -2.091 -0.143
C 1.192 -0.802 0.392
O 1.850 -0.533 1.354
N 0.476 0.211 -0.294
O 0.569 1.464 0.263
C -0.316 1.624 1.324
C -0.153 2.998 1.879
O -1.056 0.759 1.677
H -0.505 -1.348 -2.777
H -1.706 -1.731 -1.564
H 0.829 -4.100 -1.107
H -0.870 3.146 2.678
H -0.306 3.728 1.089
H 0.861 3.113 2.256

Changing bonds at start, saddle and product (Å; atoms numbered as listed): N6–H16 1.01, 1.33, 2.25; O5–H16 2.47, 1.33, 0.97